Isomers by computed energy, kJ/mol (gas phase, electronic energies; best shapes found; ±3 kJ/mol)

| isomer | energy |
|---|---|
| N#CC1(C/C=N/C=N)CC[SiH2]1 | 0 |
| N#CC1(C/C=N\C=N)CC[SiH2]1 | 12 |
| N#C[C@@]1(C[C@H]2N=CN2)CC[SiH2]1 | 43 |